Loss of propene, calculated reaction energy and barrier (gas phase, electronic energies; products apart; closed-shell steps only)

reaction energy, barrier in kcal/mol
C=CCN1CC1=N>>C=CC.N=C1C=N1  24.7 ± 0.5  51.5 ± 0.5
CC(C)CC(=S)Cl>>C=C(S)Cl.C=CC  33.6 ± 0.5  52.0 ± 0.5
CCCOC(C)=O>>C=CC.CC(=O)O  15.3 ± 0.3  54.0 ± 0.3
CNOC#CC(C)(Cl)C(C)C>>C=CC.CNOC=C=C(C)Cl  15.6 ± 0.8  56.1 ± 0.8
C=CCCCOC(C)=O>>C=CC.C=COC(C)=O  23.7 ± 0.4  62.8 ± 0.4